Substituent effects on [R]C1=CC1 with methanethiolate (addition), computed (gas phase, electronic energies; relative to the pair in contact; lowest routes found; machine-learned potential, ±0.6 kcal/mol)

R = acetyl: CC(=O)C1=CC1.C[S-] → CSC1(C(C)=O)[CH-]C1

| R | barrier relative to R = H (kcal/mol) | reaction energy (kcal/mol) |
|---|---|---|
| chloromethyl | -5.5 | -1.4 |
| cyanomethyl | -3.0 | -0.5 |
| acetyl | -1.6 | -3.7 |
| methoxycarbonyl | -1.2 | -2.0 |
| vinyl | -0.1 | +2.5 |
| H | 0.0 | +3.7 |
| trimethylsilyl | +4.9 | +3.6 |
| allyl | +4.9 | +4.3 |
| aminomethyl | +6.7 | +4.1 |
(R = H: 9.9 kcal/mol)